Easiest reactions found, calculated (gas phase, no zero-point energy; relative to separate molecules; products apart, ions in contact; closed-shell steps only)

OC(O)=C(O)NCF
  O.O=C=C(O)NCF   activation energy 203 ± 2 kJ/mol; ΔE 95 ± 2 kJ/mol
  C=NC(O)=C(O)O.F   activation energy 220 ± 3 kJ/mol; ΔE 36 ± 2 kJ/mol
  CF.N=C(O)C(=O)O   activation energy 301 ± 9 kJ/mol; ΔE -49 ± 2 kJ/mol

---

CCC1(C)NO1.O=C1C(F)=C1F
  CCC(C)=O.N=C(F)C(F)=C=O   activation energy 58 ± 4 kJ/mol; ΔE -346 ± 4 kJ/mol
  CC1(CCC(=O)/C(F)=C/F)NO1   activation energy 192 ± 4 kJ/mol; ΔE -235 ± 4 kJ/mol

---

C=C1C[C@H]1SC[C@@H](C)CC
  CC1=CC1.CCC(C)C=S   activation energy 223 ± 3 kJ/mol; ΔE 137 ± 3 kJ/mol
  C=C/C=C/SCC(C)CC   activation energy 298 ± 3 kJ/mol; ΔE -86 ± 3 kJ/mol
  C=C=C(C)SCC(C)CC   activation energy 318 ± 9 kJ/mol; ΔE -42 ± 3 kJ/mol

---

C1ONC1N1CNOC1
  C=O.N=CN1CNOC1   activation energy 175 ± 9 kJ/mol; ΔE -146 ± 3 kJ/mol
  C1=NOC1.C1NCON1   activation energy 258 ± 3 kJ/mol; ΔE 50 ± 3 kJ/mol

---

C=C(C)N(C)N(C)CN
  C=NCN.CN=C(C)C   activation energy 194 ± 3 kJ/mol; ΔE -25 ± 3 kJ/mol
  C/N=C/N.CN=C(C)C   activation energy 195 ± 3 kJ/mol; ΔE -76 ± 3 kJ/mol
  C=C(C)N(C)NC.C=N   activation energy 246 ± 3 kJ/mol; ΔE 94 ± 3 kJ/mol
  C=C([CH2-])[NH+](C)N(C)CN   activation energy 315 ± 3 kJ/mol; ΔE 252 ± 3 kJ/mol
  CC1CNCN(C)N1C   activation energy 457 ± 3 kJ/mol; ΔE -27 ± 3 kJ/mol

---

C=NOCO.CN/C(C)=C\P
  C/N=C(\C)C(P)CNOCO   activation energy 106 ± 3 kJ/mol; ΔE -76 ± 3 kJ/mol

---

Cl[C@H]1[C@@H]2N[C@H]12
  N=C/C=C\Cl   activation energy 130 ± 2 kJ/mol; ΔE -198 ± 2 kJ/mol

---

C=C1C=NC(=O)NC1
  O=C1NC=C2CC2N1   activation energy 344 ± 9 kJ/mol; ΔE 88 ± 2 kJ/mol
  C=C/C=N\C(=O)N=C   activation energy 370 ± 9 kJ/mol; ΔE 100 ± 2 kJ/mol
  C=C(C=N)/C=N\C=O   activation energy 371 ± 2 kJ/mol; ΔE 107 ± 2 kJ/mol
  CC1=C=NC(=O)NC1   activation energy 375 ± 2 kJ/mol; ΔE 155 ± 2 kJ/mol
  C=CC(C=N)N=C=O   activation energy 416 ± 2 kJ/mol; ΔE 50 ± 2 kJ/mol

---

C=C=C(O)C(C)(Cl)CC
  C#C/C(O)=C(/C)CC.Cl   activation energy 188 ± 3 kJ/mol; ΔE 67 ± 3 kJ/mol
  C=C=C(O)/C(C)=C\C.Cl   activation energy 212 ± 3 kJ/mol; ΔE 76 ± 3 kJ/mol
  C=C(Cl)CC.CC#CO   activation energy 283 ± 3 kJ/mol; ΔE 140 ± 3 kJ/mol
  C=C=C=O.CCC(C)Cl   activation energy 404 ± 3 kJ/mol; ΔE 82 ± 3 kJ/mol

---

CC(=N)C(Cl)Cl.FCC1(P)CS1
  C[C@](N)(P[C@@]1(CF)CS1)C(Cl)Cl   activation energy 166 ± 9 kJ/mol; ΔE -75 ± 4 kJ/mol
  C/C(=N\C(P)(CF)CS)C(Cl)Cl   activation energy 225 ± 4 kJ/mol; ΔE -49 ± 4 kJ/mol

---

CN(C)C=C=O.[CH2-][S+](C)C
  CN(C)/C=C(/[O-])C[S+](C)C   activation energy 3 ± 3 kJ/mol; ΔE -139 ± 3 kJ/mol
  CN(C)C#C[O-].C[S+](C)C   activation energy 95 ± 3 kJ/mol; ΔE 7 ± 3 kJ/mol

---

CS/C(=C/O)C(=O)[SiH3]
  CS/C(C=O)=C(/O)[SiH3]   activation energy 13 ± 2 kJ/mol; ΔE -7 ± 2 kJ/mol
  CSC(=C=O)C=O.[SiH4]   activation energy 249 ± 2 kJ/mol; ΔE 106 ± 2 kJ/mol
  CS/C(=C/O)C(O)=[SiH2]   activation energy 252 ± 2 kJ/mol; ΔE 129 ± 2 kJ/mol